Lowest calculated barriers found (gas phase, electronic energies; relative to the pair in contact; products in contact; closed-shell steps only; machine-learned potential)

reaction, barrier, reaction energy (kcal/mol)
CC(=C=O)C(C)C.[Br-]>>CBr.CC(C)C#C[O-]  55.1 ± 0.6  49.4 ± 0.7
CC(=C=O)C(C)C.[Br-]>>C/C([O-])=C(\Br)C(C)C  56.4 ± 0.6  22.8 ± 0.7
CC(=C=O)C(C)C.[Br-]>>CC1=C(O)CC1C.[Br-]  57.9 ± 0.7  0.5 ± 0.6
CC(=C=O)C(C)C.[Br-]>>CC#C[O-].CC(C)Br  59.4 ± 0.6  45.0 ± 0.7
C=C[O-].CC=C=O>>C=CO.CC#C[O-]  5.3 ± 0.3  2.2 ± 0.3
C=C[O-].CC=C=O>>C=COC(C)[C-]=O  35.5 ± 0.4  26.4 ± 0.3
COC(C)=C=O.[Cl-]>>CC([O-])=C=O.CCl  32.9 ± 0.5  24.2 ± 0.5
O=C=CCc1ccccc1.[NH4+]>>N.[O+]#CCCc1ccccc1  11.3 ± 0.8  7.2 ± 0.8
O=C=CCc1ccccc1.[NH4+]>>N.[OH+]=C/C=C\c1ccccc1  81.7 ± 0.8  9.4 ± 0.8
CN(C)CC=C=O.[C-]#N>>C#N.CN(C)CC#C[O-]  8.7 ± 0.6  5.8 ± 0.6
CC(=C=O)C1CO1.[N-]=[N+]=[N-]>>CC(=C=O)C([O-])CN=[N+]=[N-]  16.7 ± 0.7  -2.4 ± 0.7
CC(=C=O)C1CO1.[N-]=[N+]=[N-]>>CC(=C=O)C(C[O-])N=[N+]=[N-]  18.7 ± 0.8  5.6 ± 0.7
C=[NH2+].CC(=C=O)CF>>CC1(CF)C[NH2+]C1=O  1.7 ± 0.6  -15.5 ± 0.6
C=[NH2+].CC(=C=O)CF>>C=N.CC(C#[O+])CF  11.0 ± 0.6  9.8 ± 0.6
C=[NH2+].CC(=C=O)CF>>C=C(CF)C(=O)[NH2+]C  20.1 ± 0.6  -18.6 ± 0.6
CC#[O+].CC(=C=O)c1ccncc1>>CC(=O)C1C=NC=C/C1=C(\C)C#[O+]  1.1 ± 0.9  -8.5 ± 0.9